Calculated reactions, lowest barriers found (gas phase, no zero-point energy; products apart)

reaction, reaction energy, barrier (kJ/mol)
O=C(Cl)Cc1ccc(Cl)cc1>>Cl.O=C=Cc1ccc(Cl)cc1  106 ± 3  189 ± 3
O=C(Cl)Cc1ccc(Cl)cc1>>O=C(Cl)/C=C1\C=CC(Cl)=CC1  116 ± 3  372 ± 3
O=C(Cl)CCc1ccccc1>>Cl.O=C=CCc1ccccc1  125 ± 3  195 ± 3
O=C(Cl)CCc1ccccc1>>C=C(Cl)OC1C=CC=CC1=C  250 ± 3  283 ± 3
O=C(Cl)CCc1ccccc1>>O/C(Cl)=C/Cc1ccccc1  83 ± 3  321 ± 3
O=C(Cl)CCc1ccccc1>>C=CC(=O)Cl.c1ccccc1  110 ± 3  404 ± 3
CCC(=O)Cl>>CC=C=O.Cl  126 ± 2  194 ± 2
CCC(=O)Cl>>C/C=C(/O)Cl  83 ± 1  322 ± 1
CCC(=O)Cl>>Cl.O=C1CC1  211 ± 2  335 ± 1
CCC(=O)Cl>>CCCl.[C-]#[O+]  49 ± 2  348 ± 2
CCC(=O)Cl>>CC(Cl)C=O  54 ± 1  364 ± 1
CCC(=O)Cl>>C=C=O.CCl  147 ± 2  413 ± 2
CC#CCC(=O)Cl>>CC#CC=C=O.Cl  106 ± 2  201 ± 2
CC#CCC(=O)Cl>>C=C=C1CC1(O)Cl  165 ± 2  273 ± 2
CC#CCC(=O)Cl>>Cc1ccc(Cl)o1  -83 ± 2  288 ± 2
CC#CCC(=O)Cl>>C=C=C(C)C(=O)Cl  -9 ± 2  301 ± 2
CC#CCC(=O)Cl>>CC#C/C=C(\O)Cl  50 ± 2  318 ± 2
CC#CCC(=O)Cl>>CC#CCCl.[C-]#[O+]  51 ± 2  334 ± 2
CC#CCC(=O)Cl>>CC1=C=CC(Cl)O1  198 ± 2  334 ± 2